Computed barriers and reaction energies (gas phase, electronic energies; closed-shell steps only; ±3 kJ/mol)

CC1=N[NH:1][CH2:2]C(O)=C1S>>C/C(N=[NH:1])=C(\S)C(O)=[CH2:2]
broken N1-C2
barrier 232 kJ/mol   energy change 114 kJ/mol

CC1=[N:1]N[CH2:2]C(O)=C1S>>CC1=C(S)C(O)=[CH:2]N[NH:1]1
broken C2-H3; formed N1-H3
barrier 237 kJ/mol   energy change 63 kJ/mol

CC1=N[NH:1]C[C:2](O)=C1S>>CC1=C(S)[CH:2](O)C[N:1]=N1
broken N1-H3; formed C2-H3
barrier 237 kJ/mol   energy change 67 kJ/mol

CC1=N[NH:1]CC(O)=C1[SH:2]>>CC1=N[NH2+:1]CC(O)=C1[S-:2]
broken S2-H3; formed N1-H3
barrier 281 kJ/mol   energy change 99 kJ/mol

CC1=[N:1]NCC([OH:2])=C1S>>CC1=C(S)C(=[O:2])CN[NH:1]1
broken O2-H3; formed N1-H3
barrier 316 kJ/mol   energy change -5 kJ/mol